Loss of ethane, calculated barrier (electronic energies, gas phase; closed-shell steps only; ±0.5 kcal/mol)

barrier in kcal/mol
C=NCC(=O)C(S)(CC)OC>>C=NCC(=O)C(=S)OC.CC  74.1
CC#CC(C)(S)CC>>CC.CC#CC(C)=S  78.9
C/C=C/C(S)(CC)C(Cl)Cl>>C/C=C/C(=S)C(Cl)Cl.CC  82.4
CCC(=N)CCO>>CC.N#CCCO  100.6
CCC(=N)CBr>>CC.N#CCBr  101.8
CCC(N)(F)CCl>>CC.N=C(F)CCl  108.2